[R]NC(=S)NCCl ([1,3] hydrogen shift): computed barriers against R (electronic energies, gas phase; lowest routes found; ±3 kJ/mol)

R = allyl: C=CCNC(=S)NCCl → C=CC/N=C(\[S-])[NH2+]CCl

barrier, kJ/mol
CP(C)NC(=S)NCCl → CP(C)/N=C(\[S-])[NH2+]CCl: 212
C#CCNC(=S)NCCl → C#CC/N=C(\[S-])[NH2+]CCl: 194
NC(=S)NCCl → N=C([S-])[NH2+]CCl: 199
S=C(NCCl)NC1CC1 → [S-]/C(=N\C1CC1)[NH2+]CCl: 208
C=CCNC(=S)NCCl → C=CC/N=C(\[S-])[NH2+]CCl: 200
FC(F)NC(=S)NCCl → FC(F)/N=C(\[S-])[NH2+]CCl: 198